Addition, calculated (gas phase, electronic energies; relative to separate molecules; closed-shell steps only; ±3 kJ/mol)

reaction energy, barrier in kJ/mol
CCBOC=O.OC1=COCC1 | CCBO[C@@H](O)[C@H]1OCCC1=O | -91 | 78
C=NCCF.CCCSPC | CCCSP(C)CNCCF | -97 | 139
CCC(Br)NP.S=C=NC=S | CCC(Br)NPC(=S)/N=C\S | -57 | 143
Cc1cnco1.ON=C=CBr | CC1=CNC(N(O)C#CBr)O1 | 94 | 166
CCC(S)CO.N#CC1(O)CC1 | CCC(CO)SC(=N)C1(O)CC1 | -42 | 191
CC(C)N=N.S=C1CC=N1 | CC(C)NNSC1=CC=N1 | 115 | 195
C/N=C/CF.N=CNCCCl | CNC(CF)N(C=N)CCCl | -49 | 202
FC1=NC(F)C1.NC(=S)/N=C/P | N[C@@](S)(/N=C/P)[C@@]1(F)CC(F)=N1 | -22 | 235
C#C/C(Cl)=C\C.O=CC(O)CO | C/C=C(Cl)\C=C\OC(C=O)CO | -116 | 237
C=C1CC1(C)Cl.CN(C)C(O)=S | CN(C)[C@@H](O)SCC1=C[C@]1(C)Cl | 63 | 253